Substituent effects on [R]c1ccc(O)[nH]1 ([1,5] hydrogen shift), computed (electronic energies, gas phase; closed-shell steps only; lowest routes found; machine-learned potential, ±0.7 kcal/mol)

R = methoxycarbonyl: COC(=O)c1ccc(O)[nH]1 → COC(=O)C1=NC(O)C=C1

| R | barrier (kcal/mol) | reaction energy (kcal/mol) |
|---|---|---|
| trifluoromethoxy | 51.6 | 7.3 |
| H | 50.3 | 16.4 |
| trifluoromethyl | 51.2 | 18.9 |
| vinyl | 53.6 | 15.6 |
| methoxycarbonyl | 57.6 | 24.5 |